[1,5] shift of a group, calculated (electronic energies, gas phase; closed-shell steps only; from a machine-learned potential)

reaction energy, barrier in kcal/mol
- CO/C=N\C=N\OC → CON(C)/C=N\C=O: -11.1 ± 0.6, 67.1 ± 0.6
- CN(C)[C@@H]1CC[C@H]([N+](=O)[O-])C1 → C[N+](C)([O-])[C@@H]1CC[C@H](N=O)C1: 39.5 ± 0.8, 73.0 ± 0.8
- CN/C(C#CS)=C(\C=O)[SiH2]C → CO/C=C(/[SiH2]C)C(=N)C#CS: 20.2 ± 0.8, 80.9 ± 0.8
- COC(=C=NCO)C(=N)Cl → CO/C(C#N)=C(\Cl)NCO: -19.6 ± 0.7, 43.7 ± 2.1
- CCCC1=CC(S)N=C1 → CCCC1=CN=CC1S: 2.2 ± 0.6, 30.0 ± 0.6
- C=C1C=NCSC1 → C=NC=C1CSC1: 20.3 ± 0.5, 61.0 ± 2.1